Addition, calculated reaction energy and barrier (gas phase, electronic energies; relative to separate molecules; closed-shell steps only; machine-learned potential)

reaction energy, barrier in eV
CC1NN=C1P.O=C=NC(F)Br | C[C@@H]1NN=C1PO/C=N/[C@@H](F)Br | -0.58 ± 0.04 | 2.26 ± 0.04
C1[SiH2][C@@H]2C[C@H]12.C=C1CCPO1 | C[C@]1([Si@H]2C[C@H]3C[C@H]32)CCPO1 | -1.21 ± 0.03 | 2.36 ± 0.03
COC(=O)SC.O/C=N/C1CS1 | CO[C@@](O)(SC)N(C=O)[C@H]1CS1 | 0.01 ± 0.04 | 0.61 ± 0.04
O=C1OSS1.S=C=NC1=CC1 | S=C=NC1(OC2OSS2)C=C1 | 0.55 ± 0.03 | 2.12 ± 0.04
CCC(F)=C=N.PC1C=CN1 | CC/C(F)=C(/[NH-])[C@@H]1C=[NH+][C@H]1P | 0.34 ± 0.09 | 1.16 ± 0.03
CO[C@@H]1N[C@@H]1Cl.FC1=NOCN1 | CO[C@H]1[C@@H](Cl)N1[C@]1(F)NCON1 | -0.92 ± 0.04 | 1.58 ± 0.04